Computed reactant, transition state and product (electronic energies, gas phase; ±3 kJ/mol)

C/C=C(/C)O/C=C/C=N → C=C[C@]1(C)O[C@@H]1CC=N

20
reactant, positions in Å
C -0.80 -1.42 -2.43
C 0.01 -0.17 -2.29
C 0.61 0.24 -1.17
C 1.44 1.46 -1.00
O 0.56 -0.59 -0.04
C -0.00 -0.04 1.07
C 0.21 -0.56 2.28
C -0.45 -0.02 3.48
N -1.60 0.53 3.56
H -1.81 -1.18 -2.76
H -0.36 -2.07 -3.18
H -0.85 -1.96 -1.49
H 0.14 0.46 -3.15
H 1.01 2.13 -0.25
H 1.50 2.01 -1.94
H 2.44 1.20 -0.67
H -0.64 0.82 0.90
H 0.92 -1.36 2.40
H 0.13 -0.09 4.40
H -2.07 0.50 2.65

20
transition state, 189 kJ/mol above the reactant
C -0.30 -1.58 -1.25
C -0.02 -0.24 -1.56
C 0.87 0.51 -0.78
C 1.25 1.92 -1.11
O 1.76 -0.15 0.10
C 0.64 0.14 0.88
C -0.17 -0.93 1.33
C -1.35 -0.61 2.14
N -2.07 0.44 2.06
H -1.11 -2.06 -1.80
H 0.54 -2.23 -1.03
H -0.62 -1.41 0.02
H -0.70 0.33 -2.18
H 1.46 2.48 -0.20
H 0.46 2.42 -1.65
H 2.15 1.92 -1.72
H 0.62 1.10 1.38
H 0.34 -1.87 1.53
H -1.66 -1.36 2.86
H -1.70 1.06 1.33

20
product, +19 kJ/mol relative to the reactant
C 0.05 -1.58 -1.87
C -0.18 -0.32 -1.47
C 0.69 0.42 -0.53
C 1.09 1.80 -0.98
O 1.74 -0.33 0.08
C 0.68 0.12 0.91
C -0.20 -0.93 1.52
C -1.56 -0.43 1.92
N -2.08 0.69 1.62
H -0.61 -2.07 -2.57
H 0.90 -2.12 -1.49
H -0.32 -1.76 0.82
H -1.03 0.23 -1.86
H 1.69 2.29 -0.22
H 0.20 2.41 -1.17
H 1.66 1.75 -1.91
H 0.96 0.93 1.58
H 0.29 -1.35 2.41
H -2.16 -1.11 2.51
H -1.44 1.26 1.06

Changing bonds at start, saddle and product (Å; atoms numbered as listed): C1–H12 1.09, 1.32, 2.72; C3–C6 2.33, 1.72, 1.48; C7–H12 4.17, 1.46, 1.09